Calculated reaction energies (gas phase, electronic energies; relative to the pair in contact; products in contact; ±3 kJ/mol)

**NCCC(=O)Cl.[C-]#N**

| product | reaction energy (kJ/mol) |
|---|---|
| N#CC(=O)CCN.[Cl-] | -81 |
| C#N.NC/C=C(\[O-])Cl | +11 |
| N#CO[C-](Cl)CCN | +176 |

**O=C(Cl)COc1ccccc1.[C-]#N**

| product | reaction energy (kJ/mol) |
|---|---|
| [C-]#[N+]C(=O)COc1ccccc1.[Cl-] | -29 |
| C#N.[O-]/C(Cl)=C/Oc1ccccc1 | -16 |
| N#CCC(=O)Oc1ccccc1.[Cl-] | -194 |

**O=C(Cl)CC(F)F.[C-]#N**

| product | reaction energy (kJ/mol) |
|---|---|
| C#N.[O-]/C(Cl)=C\C(F)F | -22 |
| N#CCC(F)F.[C-]#[O+].[Cl-] | -112 |